Computed reactions and barriers (gas phase, no zero-point energy; relative to separate molecules; products apart, ions in contact; closed-shell steps only; from a machine-learned potential)

CC[C:1](C)=C=[N:2][CH:3](ON)[OH:4]>>CC[CH:1](C)C#[N:2].NO[CH:3]=[O:4]
broken N2–C3, O4–H5; formed C1–H5
barrier 118 ± 3 kJ/mol   reaction energy -102 ± 3 kJ/mol

CCC(C)=[C:1]=N[CH:2](O)[O:3][NH2:4]>>CC/C(C)=[CH:1]\N=[CH:2]\O.[O:3]=[NH:4]
broken C2–O3, N4–H5; formed C1–H5
barrier 206 ± 3 kJ/mol   reaction energy 57 ± 3 kJ/mol

CCC(C)=C=N[CH:1]([OH:2])[O:3]N>>CCC(C)=C=N[CH:1]=[O:2].N[OH:3]
broken C1–O3, O2–H4; formed O3–H4
barrier 211 ± 3 kJ/mol   reaction energy 50 ± 3 kJ/mol

CC[OH:3].O=[C:2]=[N:1]CBr>>CC[O:3][C:2](=O)[NH:1]CBr
broken O3–H4; formed N1–H4, C2–O3
barrier 114 ± 2 kJ/mol   reaction energy -126 ± 2 kJ/mol

BrCN=[C:1]=[O:2].CC[OH:3]>>CC[O:3]/[C:1](=N\CBr)[OH:2]
broken O3–H4; formed C1–O3, O2–H4
barrier 154 ± 2 kJ/mol   reaction energy -38 ± 2 kJ/mol

CC[OH:3].O=C=N[CH2:1][Br:2]>>CC[O:3][CH2:1]N=C=O.[BrH:2]
broken C1–Br2, O3–H4; formed C1–O3, Br2–H4
barrier 175 ± 3 kJ/mol   reaction energy -4 ± 2 kJ/mol

CC[OH:3].O=C=[N:2][CH2:1]Br>>CC[O:3][CH2:1]Br.O=C=[NH:2]
broken C1–N2, O3–H4; formed C1–O3, N2–H4
barrier 293 ± 2 kJ/mol   reaction energy -16 ± 2 kJ/mol

C=N[C:1]#C[O:2][CH:3]1C[CH2:4]1>>C1[CH:3]=[CH:4]1.C=N[CH:1]=C=[O:2]
broken O2–C3, C4–H5; formed C1–H5
barrier 190 ± 2 kJ/mol   reaction energy 37 ± 2 kJ/mol

C=N[C:1]#C[O:2][CH:3]1[CH2:4][CH2:5]1>>C=N[C:1](=C=[O:2])[CH2:4][CH:3]=[CH2:5]
broken O2–C3, C4–C5; formed C1–C4
barrier 190 ± 2 kJ/mol   reaction energy -195 ± 2 kJ/mol

C=N[C:1]#COC1C[CH2:2]1>>C=N[C@H:1]1[C]O[C@@H]2C[C@@H:2]21
broken C2–H3; formed C1–C2, C1–H3
barrier 239 ± 2 kJ/mol   reaction energy -3 ± 2 kJ/mol

C([N:2]=[CH2:1])#[C:3]OC1CC1>>[C]1[N:2]2[CH2:1][C:3]12OC1CC1
formed C1–C3, N2–C3
barrier 249 ± 2 kJ/mol   reaction energy 114 ± 2 kJ/mol

CC1COC[CH:1]=C1[NH2:2]>>CC1COC[CH2:1]C1=[NH:2]
broken N2–H3; formed C1–H3
barrier 278 ± 2 kJ/mol   reaction energy -16 ± 2 kJ/mol

C[CH:1]1C(N)=CC[O:3][CH2:2]1>>C[C:1](/C(N)=C\C[OH:3])=[CH2:2]
broken C1–H4, C2–O3; formed O3–H4
barrier 313 ± 3 kJ/mol   reaction energy 47 ± 2 kJ/mol

C(=[CH2:3])[OH:4].COCCN=[C:1]=[O:2]>>COCC/N=[C:1](/[OH:2])[CH2:3]C=[O:4]
broken O4–H5; formed C1–C3, O2–H5
barrier 104 ± 3 kJ/mol   reaction energy -47 ± 3 kJ/mol

COC[CH2:1]N=[C:2]=O.O[CH:4]=[CH2:3]>>COC/[CH:1]=N/[C:2](=O)[CH2:3][CH2:4]O
broken C1–H5; formed C2–C3, H5–C4
barrier 161 ± 3 kJ/mol   reaction energy -41 ± 3 kJ/mol

CC(=O)NCN=[C:1]=[O:2].CN(C)[CH3:3]>>CC(=O)NC/N=[C:1](/[OH:2])[CH2:3]N(C)C
broken C3–H4; formed C1–C3, O2–H4
barrier 346 ± 4 kJ/mol   reaction energy -28 ± 4 kJ/mol

O=[C:1]1[NH:2][NH:3][CH:4]1COCF>>FCOC[CH:4]=[NH:3].O=[C:1]=[NH:2]
broken C1–C4, N2–N3
barrier 193 ± 3 kJ/mol   reaction energy -70 ± 3 kJ/mol

O=C1N[NH:1][CH:2]1[CH2:3][O:4]CF>>O=C1N[NH:1][CH2:3][CH:2]1[O:4]CF
broken N1–C2, C3–O4; formed N1–C3, C2–O4
barrier 363 ± 3 kJ/mol   reaction energy -75 ± 3 kJ/mol

FCOC[CH:2]1NNC1=[O:1]>>FCOC[C:2]1=C([OH:1])NN1
broken C2–H3; formed O1–H3
barrier 370 ± 3 kJ/mol   reaction energy 109 ± 3 kJ/mol

FCOCC1[C:2](=[O:1])N[NH:3]1>>FCOC[C@H]1[C@:2]2([OH:1])N[N:3]12
broken N3–H4; formed O1–H4, C2–N3
barrier 385 ± 3 kJ/mol   reaction energy 183 ± 3 kJ/mol

N[CH2:1]N=[C:2]=O.[CH:3]#[N:4]>>N/[CH:1]=N\[C:2](=O)[N:4]=[CH2:3]
broken C1–H5; formed C2–N4, H5–C3
barrier 183 ± 2 kJ/mol   reaction energy -41 ± 2 kJ/mol

N[CH2:1]N=[C:2]=O.[CH:3]#[N:4]>>N/[CH:1]=N/[C:2](=O)[CH:3]=[NH:4]
broken C1–H5; formed C2–C3, H5–N4
barrier 187 ± 2 kJ/mol   reaction energy -48 ± 2 kJ/mol

O=C=NC[NH2:1].[CH:2]#[N:3]>>O=C=NC[NH:1][CH:2]=[NH:3]
broken N1–H4; formed N1–C2, H4–N3
barrier 230 ± 2 kJ/mol   reaction energy -53 ± 2 kJ/mol

N[CH2:1]N=C=O.[CH:2]#[N:3]>>N[CH:1](N=C=O)[CH:2]=[NH:3]
broken C1–H4; formed C1–C2, H4–N3
barrier 389 ± 3 kJ/mol   reaction energy -38 ± 2 kJ/mol

BCC(C(=[CH2:3])[CH3:4])/[CH:1]=[CH:2]/N>>BC[C@H]1C(=[CH2:4])[CH2:3][C@@H:2](N)[CH2:1]1
broken C4–H5; formed C1–H5, C2–C3
barrier 273 ± 3 kJ/mol   reaction energy -48 ± 3 kJ/mol

CO/[CH:4]=C/C=[CH2:3].Clc1ccc(CN=[C:1]=[O:2])cc1>>CO[CH:4]1C=C[CH2:3][O:2]/[C:1]1=N/Cc1ccc(Cl)cc1
formed C1–C4, O2–C3
barrier 191 ± 5 kJ/mol   reaction energy 4 ± 5 kJ/mol

C[N:4](C)C.O=[C:2]=N[CH2:1][O:3]C(F)(F)F>>C[N+:4](C)(C)[C:2](=O)N=[CH2:1].FC(F)(F)[O-:3]
broken C1–O3; formed C2–N4
barrier 130 ± 4 kJ/mol   reaction energy 40 ± 4 kJ/mol

C[N:3](C)C.O=C=N[CH2:1][O:2]C(F)(F)F>>C[N+:3](C)(C)[CH2:1]N=C=O.FC(F)(F)[O-:2]
broken C1–O2; formed C1–N3
barrier 194 ± 4 kJ/mol   reaction energy -14 ± 4 kJ/mol

C[N:3](C)[CH3:4].FC(F)(F)OCN=[C:1]=[O:2]>>C[N:3](C)/[C:1](=N\COC(F)(F)F)[O:2][CH3:4]
broken N3–C4; formed C1–N3, O2–C4
barrier 275 ± 4 kJ/mol   reaction energy -10 ± 4 kJ/mol

CN(C)[CH3:3].FC(F)(F)OCN=[C:1]=[O:2]>>CN(C)[CH2:3]/[C:1](=N\COC(F)(F)F)[OH:2]
broken C3–H4; formed C1–C3, O2–H4
barrier 306 ± 4 kJ/mol   reaction energy -30 ± 4 kJ/mol

C[N:3](C)[CH3:2].O=C=N[CH2:1]OC(F)(F)F>>C[NH:3]C.O=C=N[CH:1](OC(F)(F)F)[CH3:2]
broken C1–H4, C2–N3; formed C1–C2, H4–N3
barrier 376 ± 4 kJ/mol   reaction energy -37 ± 4 kJ/mol

CC(C=[CH2:4])=[CH2:3].O=C=NC[C:1]#[CH:2]>>CC1=C[CH2:4][CH:2]=[C:1](CN=C=O)[CH2:3]1
formed C1–C3, C2–C4
barrier 107 ± 3 kJ/mol   reaction energy -260 ± 3 kJ/mol